Calculated reaction path (gas phase, no zero-point energy; ±1.8 kJ/mol)

O=C=C1C2=NC12 → [C-]#[N+]C=C=C=O

7
reactant, positions in Å
O -1.7 0.0 2.2
C -1.0 -0.0 1.2
C -0.2 -0.2 0.3
C 0.0 -1.1 -1.0
N 1.2 -0.6 -1.3
C 0.8 0.4 -0.6
H 0.7 1.4 -1.0

7
transition state, 5 kJ/mol above the reactant
O -2.0 0.6 1.9
C -1.2 0.4 1.1
C -0.2 -0.1 0.4
C 0.1 -1.4 -0.8
N 1.3 -1.0 -0.9
C 0.8 0.2 -0.4
H 1.0 1.2 -1.0

7
product, -200 kJ/mol relative to the reactant
O -1.2 1.7 2.3
C -0.8 1.0 1.5
C -0.5 0.0 0.6
C 0.6 -2.3 -1.7
N 0.4 -1.3 -1.1
C 0.3 -0.1 -0.4
H 0.9 0.7 -0.8

Bond lengths, start to saddle to product (Å; atoms in order): C3–C4 1.55, 1.75, 3.47; C4–C6 1.77, 1.81, 2.55


N#C[C@@]1(O)N=NC[C@@H]1Cl → N#C[C@@]1(O)C[C@@H]1Cl.N#N (loss of nitrogen)

13
reactant, positions in Å
N -0.1 2.3 2.3
C 0.1 1.5 1.5
C 0.4 0.4 0.5
O 1.7 0.6 -0.0
N 0.3 -0.9 1.2
N -0.2 -1.8 0.4
C -0.6 -1.2 -0.9
C -0.6 0.3 -0.6
Cl -0.3 1.3 -2.0
H 2.3 0.5 0.7
H -1.6 -1.6 -1.1
H 0.1 -1.4 -1.6
H -1.6 0.7 -0.2

13
transition state, 151 kJ/mol above the reactant
N 0.2 2.5 2.2
C 0.3 1.7 1.4
C 0.5 0.6 0.4
O 1.7 0.3 0.0
N -0.1 -1.4 1.5
N -0.5 -2.0 0.7
C -0.6 -1.1 -1.0
C -0.6 0.3 -0.5
Cl -0.6 1.4 -1.9
H 2.4 0.7 0.6
H -1.5 -1.4 -1.5
H 0.4 -1.4 -1.5
H -1.6 0.5 -0.0

13
product, -126 kJ/mol relative to the reactant
N -0.4 1.2 2.2
C -0.1 1.0 1.1
C 0.3 0.7 -0.2
O 1.6 1.1 -0.6
N 0.4 -2.2 3.3
N -0.1 -2.2 2.4
C -0.3 -0.5 -0.9
C -0.8 0.8 -1.3
Cl -0.3 1.4 -2.8
H 2.2 0.5 -0.2
H -1.0 -1.2 -0.3
H 0.3 -1.1 -1.6
H -1.7 1.2 -1.0

Bond lengths, start to saddle to product (Å; atoms in order): C3–N5 1.51, 2.36, 4.57; N6–C7 1.48, 1.97, 3.62; C3–C7 2.35, 2.50, 1.51


OCC1(P)CS1 → OCC(=P)CS

13
reactant, positions in Å
O 0.4 0.1 -2.2
C -0.5 0.4 -1.2
C -0.0 0.1 0.2
P 1.4 1.2 0.8
C -1.0 -0.3 1.2
S -0.0 -1.7 0.6
H 0.6 -0.8 -2.1
H -0.7 1.5 -1.3
H -1.5 -0.1 -1.3
H 1.6 0.5 2.0
H 2.4 0.5 0.1
H -2.1 -0.3 0.9
H -0.8 0.0 2.3

13
transition state, 192 kJ/mol above the reactant
O 0.6 0.1 -2.1
C -0.5 0.5 -1.2
C -0.1 0.5 0.2
P 1.4 1.1 1.0
C -1.0 -0.2 1.2
S 0.0 -1.7 1.0
H 0.9 -0.7 -1.8
H -0.8 1.5 -1.5
H -1.3 -0.2 -1.3
H 1.3 -0.5 1.4
H 2.2 1.0 -0.2
H -2.0 -0.4 0.9
H -0.9 0.2 2.2

13
product, 17 kJ/mol relative to the reactant
O 0.8 0.2 -2.0
C -0.3 0.4 -1.2
C -0.0 0.6 0.3
P 1.2 1.7 0.8
C -0.8 -0.2 1.2
S -0.4 -1.9 1.1
H 1.2 -0.6 -1.7
H -0.8 1.2 -1.6
H -1.0 -0.5 -1.3
H 0.9 -1.8 1.5
H 1.6 2.1 -0.4
H -1.9 -0.1 1.0
H -0.7 0.2 2.3

Bond lengths, start to saddle to product (Å; atoms in order): C3–S6 1.83, 2.32, 2.74; P4–H10 1.41, 1.71, 3.54; S6–H10 3.03, 1.73, 1.34